Isomers, calculated energies in kcal/mol (electronic energies, gas phase; best shapes found)

C=NOC(OCS)OC(N)=O  0.0
C=NO[C@@H]1OCS[C@@](N)(O)O1  14.2 ± 0.8
C=NOC(O)OCSC(=N)O  18.3 ± 0.8

---

C=NCC(C)=C=N  0.0
CC1=C=NCNC1  12.8 ± 0.5
C=NCNC#CC  15.6 ± 0.5

---

CC(C)=C(C)C=O  0.0
CC(=C=O)C(C)C  4.8 ± 0.3
C=C(C)/C(C)=C\O  8.7 ± 0.3

---

CCC[C@@H](CC)[C@@H](O)Cl  0.0
CCC[C@@H](C)[C@H](Cl)OC  7.6 ± 0.6
CCC[C@@H](OC)[C@@H](C)Cl  11.2 ± 0.6

---

N[C@@]12CCN(CO[C@H]1[SiH3])C2  0.0
CCN1COC([SiH3])C(=N)C1  10.4 ± 0.7
CN1CCC(=N)C([SiH3])OC1  10.5 ± 0.7
N=C1CCN(COC[SiH3])C1  14.5 ± 0.7
[NH3+]C12CCN(CO[C-]1[SiH3])C2  70.0 ± 0.7

---

C[C@@H]1SCC(=O)C[C@H]1N  0.0
N[C@@H]1C[C@]2(O)CS[C@H]1C2  1.1 ± 0.6
C/C=C(\N)CC(=O)CS  13.7 ± 0.6
C=C1CS[C@@H](C)[C@H](N)O1  15.4 ± 0.6
C[C@@H]1SC[C@]2(O)C[C@H]1N2  15.5 ± 0.6
C=C(O)CC(N)C(C)=S  24.7 ± 0.7
C=C(O)CS/C(C)=C/N  25.3 ± 0.6
C=C(O)CSC(C)C=N  26.2 ± 0.6

---

C=CC[C@@H]1CC[C@H]1C(N)=O  0.0
N=C1OCCC[C@@H]2CC[C@@H]12  5.4 ± 0.7
C=CC[C@@H]1CC[C@H]1C(=N)O  11.3 ± 0.7

---

C[C@]1(CCl)S[C@@]1(C)N  0.0
CC(N)/C(=C\S)CCl  7.8 ± 0.6
C=C(CCl)C(C)(N)S  8.3 ± 0.6
C=C(CCl)C(C)([NH3+])[S-]  24.8 ± 0.6

---

C=C(CC)CC  0.0
C/C=C/CCC  0.1 ± 0.2
CC/C=C/CC  0.4 ± 0.2
C=CC(C)CC  1.1 ± 0.2
C=CCCCC  2.4 ± 0.2
CCC1CCC1  5.5 ± 0.2

---

C[Si@@H]1SCC[C@@]1(N)C=S  0.0
C=C[C@@](N)(C=S)[Si@H](C)S  15.8 ± 0.6
C[Si@@H]1SCC[C@@]1([NH3+])[C-]=S  62.2 ± 0.6
C=[SiH]C(N)(C=S)CCS  67.6 ± 0.6